Ring closure (ring of 5): 5 computed examples (gas phase, electronic energies; closed-shell steps only; from a machine-learned potential)

barrier in kcal/mol
C/C=C/C(=O)C(C)N | C[C@@H]1C=C([O-])[C@H](C)[NH2+]1 | 35.8 ± 0.6
O=NC1=CC(C#CCl)=CC1 | ClC#CC1=CC2=NOC1C2 | 62.2 ± 2.1
C=C(O)N=C=COC(C)O | C[C@@H](O)O[C@H]1[C]N=C(O)C1 | 34.3 ± 0.7
CC(=C=C=S)C(C)(N)CON | C[C@]1(C#C[S-])[NH2+]OC[C@@]1(C)N | 14.9 ± 0.8
C#CN(O)C=C | O[N+]1=CCC=[C-]1 | 37.1 ± 0.4